Loss of hydrogen cyanide: 6 computed examples (gas phase, no zero-point energy; products apart; closed-shell steps only)

(barrier, reaction energy; kJ/mol)
CC(C)C(C)CC=N → C#N.CC(C)C(C)C: 421 ± 3, +33 ± 2
C#CP(CC)N=C → C#N.C=C=PCC: 163 ± 2, +48 ± 2
C[C@H]1O[C@@]12CC=NS2 → C#N.C=C(S)C(C)=O: 278 ± 3, -18 ± 2
CN/C=C(/O)NC=N → C#N.CNCC(=N)O: 208 ± 2, +28 ± 2
C=C(C)C(C)(C)C=N → C#N.C=C(C)C(C)C: 425 ± 9, +40 ± 2
C=NOCC(=O)NN → C#N.NNC(=O)CO: 235 ± 2, -108 ± 2